Computed barriers for different R in [R]CC(=O)O[O-] (ring closure (ring of 3)) (gas phase, electronic energies; lowest routes found; from a machine-learned potential)

R = 4-cyanophenyl: N#Cc1ccc(CC(=O)O[O-])cc1 → N#Cc1ccc(CC2([O-])OO2)cc1

| R | barrier (kcal/mol) | reaction energy (kcal/mol) |
|---|---|---|
| oxiranyl | 9.5 ± 0.3 | 5.8 ± 0.3 |
| tert-butyl | 9.7 ± 0.4 | 2.6 ± 0.4 |
| nitro | 9.9 ± 0.6 | -0.9 ± 0.6 |
| fluoro | 10.7 ± 0.4 | 8.9 ± 0.4 |
| 2-thienyl | 10.9 ± 0.7 | 6.4 ± 0.7 |
| mercapto | 11.0 ± 0.4 | 0.5 ± 0.4 |
| ethyl | 11.0 ± 0.3 | 2.9 ± 0.3 |
| isopropyl | 11.2 ± 0.3 | 7.7 ± 0.3 |
| amino | 11.3 ± 0.4 | 7.0 ± 0.4 |
| cyclobutyl | 11.3 ± 0.4 | 7.9 ± 0.4 |
| H | 11.5 ± 0.2 | 9.1 ± 0.2 |
| cyano | 11.6 ± 0.5 | 7.6 ± 0.5 |
| ethynyl | 11.8 ± 0.3 | 8.3 ± 0.3 |
| propynyl | 11.8 ± 0.3 | 8.5 ± 0.3 |
| vinyl | 11.8 ± 0.3 | 8.3 ± 0.3 |
| isopropenyl | 11.9 ± 0.3 | 7.6 ± 0.3 |
| 4-cyanophenyl | 11.9 ± 0.9 | 8.6 ± 0.9 |
| benzyl | 12.1 ± 0.5 | 6.7 ± 0.5 |
| methylsulfinyl | 12.2 ± 0.6 | 9.1 ± 0.6 |
| methoxy | 12.8 ± 0.3 | 8.3 ± 0.3 |
| propargyl | 13.6 ± 0.3 | 7.5 ± 0.3 |
| 4-methoxyphenyl | 14.2 ± 0.5 | 8.7 ± 0.5 |
| allyl | 15.9 ± 0.3 | 8.3 ± 0.3 |
| cyanomethyl | 17.1 ± 0.6 | 4.2 ± 0.6 |
| 2-oxopropyl | 18.5 ± 0.4 | 4.7 ± 0.4 |
| 4-aminophenyl | 18.8 ± 0.8 | 8.9 ± 0.8 |
| 4-methylphenyl | 19.3 ± 0.5 | 8.8 ± 0.5 |
| acetoxy | 20.2 ± 0.4 | 8.1 ± 0.4 |
| trifluoromethyl | 20.3 ± 0.6 | 8.1 ± 0.6 |
| chloro | 20.7 ± 0.4 | 8.1 ± 0.4 |
| phenoxy | 20.9 ± 0.5 | 7.8 ± 0.5 |
| 4-pyridyl | 21.6 ± 0.8 | 8.5 ± 0.8 |